Isomers, calculated energies in kJ/mol (electronic energies, gas phase; best shapes found)

CB(N=O)O[C@@H]1C=NC[C@@H]1Br < C=C(Br)C(C=N)OB(C)N=O < CB(N=O)O[C@@H]1C=N[C@@]1(C)Br
0, 65 ± 9, 78 ± 9

C[Si](C)(C)/C=C/CNC=O < C[Si](C)(C)C1CCN=CO1 < C/C=C(\OC=N)[Si](C)(C)C < C=CC(OC=N)[Si](C)(C)C
0, 23 ± 3, 63 ± 3, 81 ± 3

C[C@@H]1/C(=N\C#N)O[C@@H]1C < C=CO/C(=C/C)NC#N < C=C[C@@]1(NC#N)O[C@H]1C < C/C=C1\N=C=NCCO1 < C=C[OH+]/C(=C/C)N=C=[N-]
0, 84 ± 3, 91 ± 3, 128 ± 3, 293 ± 3

C=CNC(=C)/C(C)=N/O < C=C(/N=C/C)/C(C)=N\O < C=C=NC(C)/C(C)=N\O < C#CNC(C)/C(C)=N/O < C=C1N[C@@H](C)[C@@]1(C)N=O < C=C1[N-][C@@H](C)[C@@]1(C)[NH+]=O < C=C=[NH+]C(C)/C(C)=N/[O-]
0, 9 ± 3, 40 ± 3, 102 ± 3, 103 ± 3, 216 ± 9, 287 ± 9

C=CC(O)=C=S < OC1=CCS[C]1 < [O-]C1=C=[S+]CC1
0, 25 ± 2, 40 ± 2

O=C(O)COSO < OC1(O)COSO1 < OSOC=C(O)O
0, 52 ± 2, 98 ± 2

CCC1CSCC(=O)O1 < C=C(CC)OC(=O)CS < C=C(CC)OC1(O)CS1 < C=C(CC)O/C(O)=C\S
0, 60 ± 3, 155 ± 3, 156 ± 3

BrPC1=CCC1 < C=CPC(=C)Br < P=C1CCC1Br < Br[C@@]12CC[C@@H]1P2
0, 50 ± 2, 63 ± 2, 66 ± 2

CC[C@@H]1S[C@H]1/C(C)=N/O < CC/C=C(S)/C(C)=N/O < CCC(=S)/C=C(/C)NO < C/C=C\C(S)/C(C)=N/O < CCC(S)/C=C(\C)N=O
0, 4 ± 3, 13 ± 3, 32 ± 3, 74 ± 3

C=C(C)CC1=C(C)NO1 < C=C=C(CC(=C)C)ON < C#CC1(ON)CC1(C)C
0, 48 ± 3, 75 ± 3